Computed reactions, easiest found (electronic energies, gas phase; reactants and products apart; from a machine-learned potential)

C#CCC#N.C#[N+][O-]
* N#CCc1ccno1, energy change -3.58 ± 0.02 eV, barrier 0.52 ± 0.03 eV  ([3+2] cycloaddition)
* C#CCc1ncno1, energy change -2.36 ± 0.02 eV, barrier 0.65 ± 0.02 eV  ([3+2] cycloaddition)

CO[Si@@H](O)[C@H](PN)N(C)O
* C/N=C/[SiH](O)OC.NPO, energy change -1.46 ± 0.03 eV, barrier 1.99 ± 0.03 eV
* CO[SiH](O)C(=P)N(C)O.N, energy change 0.82 ± 0.03 eV, barrier 2.21 ± 0.03 eV  (loss of ammonia)
* C/N=C(/PN)[SiH](O)OC.O, energy change -0.98 ± 0.03 eV, barrier 2.38 ± 0.03 eV  (loss of water)
* C=N[C@@H](PN)[Si@H](O)OC.O, energy change -1.05 ± 0.03 eV, barrier 2.53 ± 0.03 eV  (loss of water)
* CO/[Si](O)=C\N(C)O.NP, energy change 2.40 ± 0.03 eV, barrier 2.88 ± 0.03 eV

O=CC(=O)CCC(=O)[N+](=O)[O-]
* O=NOC1OC(=O)CCC1=O, energy change -0.89 ± 0.03 eV, barrier 1.11 ± 0.03 eV
* O=CC(=O)CCC(=O)ON=O, energy change -0.57 ± 0.03 eV, barrier 1.27 ± 0.03 eV  ([1,2] shift of a group)
* O=CC1=CCC(=O)O1.O=NO, energy change -0.09 ± 0.03 eV, barrier 1.76 ± 0.03 eV
* O=C=CCC(=O)C=O.O=NO, energy change 0.90 ± 0.03 eV, barrier 1.86 ± 0.03 eV
* O=CC(=O)C1CC1=O.O=NO, energy change 1.63 ± 0.03 eV, barrier 2.27 ± 0.03 eV

CC1=CC(=O)CO1
* CC(=O)/C=C1\CO1, energy change 1.66 ± 0.01 eV, barrier 2.25 ± 0.01 eV  ([1,5] shift of a group)
* CC(=O)C1CC1=O, energy change 1.27 ± 0.01 eV, barrier 2.88 ± 0.09 eV  ([1,3] shift of a group)
* Cc1cc(O)co1, energy change 0.34 ± 0.01 eV, barrier 3.18 ± 0.01 eV  ([1,3] hydrogen shift)
* CC1=C=C(O)CO1, energy change 2.32 ± 0.01 eV, barrier 3.42 ± 0.01 eV  ([1,3] hydrogen shift)
* C=C=CC(=O)CO, energy change 1.41 ± 0.01 eV, barrier 3.62 ± 0.01 eV

C#COC(F)(F)F.C#[N+][O-]
* FC(F)(F)Oc1cnoc1, energy change -3.70 ± 0.03 eV, barrier 0.57 ± 0.03 eV  ([3+2] cycloaddition)
* FC(F)(F)Oc1ccno1, energy change -3.88 ± 0.03 eV, barrier 0.64 ± 0.03 eV  ([3+2] cycloaddition)
* C#CO/N=C\F.O=C(F)F, energy change -0.65 ± 0.03 eV, barrier 2.87 ± 0.03 eV

CPC(C)(O)C#CN
* C/P=C(/C)C#CN.O, energy change 0.17 ± 0.02 eV, barrier 2.29 ± 0.02 eV  (loss of water)
* CPC(C)=C=C=N.O, energy change 0.37 ± 0.03 eV, barrier 2.54 ± 0.03 eV  (loss of water)
* C=C(C#CN)PC.O, energy change 0.38 ± 0.02 eV, barrier 2.82 ± 0.02 eV  (loss of water)
* C#CN.CPC(C)=O, energy change 0.49 ± 0.02 eV, barrier 2.85 ± 0.03 eV
* CPC(C)(O)C=C=N, energy change -0.53 ± 0.02 eV, barrier 3.24 ± 0.03 eV
* C.CPC(=O)C#CN, energy change 0.24 ± 0.02 eV, barrier 3.88 ± 0.03 eV  (loss of methane)

CC(C)CNC1(O)CN1
* CC(C)CNC(=O)CN, energy change -1.68 ± 0.03 eV, barrier 1.37 ± 0.03 eV
* CC(C)C/N=C(\O)CN, energy change -0.97 ± 0.03 eV, barrier 1.50 ± 0.03 eV
* CC(C)C[NH2+]C1([O-])CN1, energy change 0.97 ± 0.03 eV, barrier 1.66 ± 0.03 eV  ([1,3] hydrogen shift)
* CC(C)CNC1=NC1.O, energy change 0.65 ± 0.03 eV, barrier 2.30 ± 0.03 eV  (loss of water)

O=C(Br)CCC(=O)c1ccco1
* OC1(c2ccco2)CC=C(Br)O1, energy change 0.94 ± 0.04 eV, barrier 1.97 ± 0.04 eV
* O=C(Br)C/C=C(\O)c1ccco1, energy change 0.44 ± 0.04 eV, barrier 2.96 ± 0.04 eV  ([1,3] hydrogen shift)
* O=C=CCC(=O)Br.c1ccoc1, energy change 1.53 ± 0.04 eV, barrier 3.61 ± 0.04 eV
* O=CC=C=CC(=O)CCC(=O)Br, energy change 1.39 ± 0.04 eV, barrier 3.94 ± 0.04 eV